Hydrogen transfer between molecules, calculated (gas phase, electronic energies; relative to the pair in contact; products in contact; ±0.6 kcal/mol)

(barrier, reaction energy; kcal/mol)
BrCc1ccco1.[NH4+] → BrCC1=[O+]CC=C1.N: 14.9, 8.9
C=C(C)CBr.C[O-] → C=C([CH2-])CBr.CO: 9.0, 4.6
BrCc1ccccc1.C[O-] → BrCc1cc[c-]cc1.CO: 12.7, 12.1
C=C[O-].CC(=O)CCBr → C=C([O-])CCBr.C=CO: 11.2, 7.8
CS(=O)(=O)CBr.[CH2-]C#N → C=S(=O)([O-])CBr.CC#N: 10.2, -3.5
C=C[O-].O=CCBr → C=CO.[O-]/C=C\Br: 7.3, 2.8